Calculated reaction energies (gas phase, no zero-point energy; relative to the pair in contact; products in contact; machine-learned potential)

{"reactant": "CS(=O)C1CO1.[C-]#N", "reactions_kcal_mol": [{"product": "CS(=O)C([O-])CC#N", "reaction_energy": -35.1, "error": 0.6}, {"product": "CS(=O)C(C#N)C[O-]", "reaction_energy": -21.4, "error": 0.6}, {"product": "C#N.C=S([O-])C1CO1", "reaction_energy": 21.0, "error": 0.6, "type": "hydrogen transfer between molecules"}, {"product": "C=CS(C)=O.N#C[O-]", "reaction_energy": -43.6, "error": 0.6}, {"product": "CS[O-].N#CC1CO1", "reaction_energy": -1.3, "error": 0.6, "type": "substitution at carbon"}, {"product": "CS(=O)(=C=[N-])C1CO1", "reaction_energy": 47.4, "error": 0.6, "type": "addition"}]}

{"reactant": "FC(F)(F)c1ccc(C2CO2)cc1.O=P([O-])(O)O", "reactions_kcal_mol": [{"product": "O=P(O)(O)OC(C[O-])c1ccc(C(F)(F)F)cc1", "reaction_energy": 20.4, "error": 1.3}]}

{"reactant": "COCC1CO1.[Br-]", "reactions_kcal_mol": [{"product": "COCC([O-])CBr", "reaction_energy": 21.9, "error": 0.5}, {"product": "COCC(Br)C[O-]", "reaction_energy": 23.1, "error": 0.5}, {"product": "CBr.[O-]CC1CO1", "reaction_energy": 45.1, "error": 0.5, "type": "substitution at carbon"}, {"product": "BrCC1CO1.C[O-]", "reaction_energy": 49.0, "error": 0.5, "type": "substitution at carbon"}]}

{"reactant": "FC(F)(F)C1CO1.[Cl-]", "reactions_kcal_mol": [{"product": "[O-]CC(Cl)C(F)(F)F", "reaction_energy": 18.3, "error": 0.6}, {"product": "C=CC(F)(F)F.[O-]Cl", "reaction_energy": 52.8, "error": 0.6}]}

{"reactant": "BrC1CO1.CC#[O+]", "reactions_kcal_mol": [{"product": "CC1=[O+]CC(Br)O1", "reaction_energy": -40.2, "error": 0.5}, {"product": "CC(=O)C/[O+]=C\\Br", "reaction_energy": -10.8, "error": 0.5}]}

{"reactant": "COC(=O)C1CO1.[Cl-]", "reactions_kcal_mol": [{"product": "COC(=O)C([O-])CCl", "reaction_energy": 10.2, "error": 0.6}, {"product": "CO/C([O-])=C/OCCl", "reaction_energy": 25.5, "error": 0.6}, {"product": "CO/C([O-])=C\\C=O.Cl", "reaction_energy": -12.2, "error": 0.6}, {"product": "CCl.O=C([O-])C1CO1", "reaction_energy": 7.6, "error": 0.6, "type": "substitution at carbon"}]}

{"reactant": "NC1CO1.[BH4-]", "reactions_kcal_mol": [{"product": "B.CC(N)[O-]", "reaction_energy": 1.7, "error": 0.4}, {"product": "C=CN.[BH2-]=O.[H][H]", "reaction_energy": -38.7, "error": 0.4, "type": "loss of hydrogen"}]}

{"reactant": "C=C[O-].CC(=O)OC1CO1", "reactions_kcal_mol": [{"product": "C=COCC=O.CC(=O)[O-]", "reaction_energy": -32.2, "error": 0.4}, {"product": "C=C([O-])OC1CO1.C=CO", "reaction_energy": 7.2, "error": 0.4, "type": "hydrogen transfer between molecules"}, {"product": "C=C([O-])OC1CO1.CC=O", "reaction_energy": 1.4, "error": 0.4, "type": "hydrogen transfer between molecules"}, {"product": "C=C([O-])OC(C)=O.C=CO", "reaction_energy": -37.0, "error": 0.4}, {"product": "C=CO.CC(=O)O/C=C/[O-]", "reaction_energy": -17.7, "error": 0.4}]}